Computed reactant, transition state and product (electronic energies, gas phase; machine-learned potential, ±0.7 kcal/mol)

C[C@@]12C[C@H](Br)[C@@H]1NO2 → Br.C[C@@]12C=C[C@@H]1NO2 (loss of hydrogen bromide)

16
reactant, positions in Å
C 1.662 1.019 0.330
C 0.325 0.467 -0.047
C 0.220 -0.740 -1.000
C -0.783 -1.386 -0.019
Br -2.519 -1.875 -0.724
C -0.736 -0.148 0.897
N -1.611 0.986 0.561
O -0.622 1.493 -0.425
H 1.556 1.778 1.100
H 2.314 0.225 0.691
H 2.127 1.472 -0.546
H 1.136 -1.318 -1.117
H -0.182 -0.475 -1.972
H -0.408 -2.279 0.472
H -0.634 -0.326 1.963
H -2.401 0.665 -0.001

16
transition state, 62.3 kcal/mol above the reactant
C 1.742 1.081 0.309
C 0.399 0.490 0.038
C 0.268 -0.818 -0.757
C -0.492 -1.404 0.288
Br -2.601 -1.412 -1.698
C -0.589 -0.133 1.067
N -1.587 0.857 0.533
O -0.589 1.450 -0.374
H 1.658 1.889 1.032
H 2.425 0.322 0.688
H 2.153 1.482 -0.616
H 1.003 -1.302 -1.389
H -0.713 -0.764 -1.482
H -0.857 -2.406 0.464
H -0.528 -0.153 2.150
H -2.251 0.377 -0.090

16
product, 18.8 kcal/mol relative to the reactant
C 1.637 1.169 0.175
C 0.444 0.276 0.103
C 0.508 -1.135 -0.424
C -0.196 -1.639 0.607
Br -2.377 -0.360 -2.793
C -0.393 -0.299 1.268
N -1.558 0.493 0.750
O -0.752 0.989 -0.383
H 1.405 2.067 0.744
H 2.468 0.645 0.643
H 1.940 1.461 -0.831
H 0.889 -1.552 -1.346
H -1.560 0.348 -1.833
H -0.576 -2.623 0.840
H -0.201 -0.142 2.324
H -2.238 -0.141 0.323

Changing bonds at start, saddle and product (Å; atoms numbered as listed): C3–H13 1.09, 1.22, 2.91; C4–Br5 1.94, 2.90, 4.24; Br5–H13 3.00, 2.01, 1.45


C=C1SC(=C)C2=C1CC2(C)N → C=c1sc(=C)/c(=C(/C)N)c1=C (ring opening)

22
reactant, positions in Å
C 2.925 1.578 -1.270
C 2.087 0.989 -0.407
S 2.526 0.505 1.254
C 0.927 -0.188 1.641
C 0.604 -0.753 2.812
C 0.118 0.003 0.459
C 0.703 0.610 -0.581
C -0.502 0.497 -1.496
C -1.189 -0.273 -0.275
C -1.449 -1.738 -0.565
N -2.355 0.311 0.349
H 3.949 1.802 -1.014
H 2.574 1.841 -2.257
H -0.397 -1.129 2.960
H 1.312 -0.836 3.623
H -0.362 -0.100 -2.398
H -0.991 1.438 -1.747
H -0.583 -2.191 -1.046
H -2.307 -1.846 -1.231
H -1.661 -2.272 0.359
H -2.214 1.297 0.531
H -3.165 0.219 -0.251

22
transition state, 24.8 kcal/mol above the reactant
C 3.018 1.174 -1.393
C 2.104 0.808 -0.487
S 2.448 0.549 1.237
C 0.775 0.098 1.654
C 0.378 -0.215 2.896
C 0.036 0.090 0.408
C 0.676 0.587 -0.681
C -0.294 0.777 -1.722
C -1.246 -0.413 -0.052
C -1.332 -1.729 -0.775
N -2.356 -0.128 0.702
H 4.058 1.312 -1.138
H 2.715 1.340 -2.417
H -0.653 -0.484 3.076
H 1.063 -0.209 3.731
H -0.053 0.625 -2.770
H -1.070 1.503 -1.532
H -0.423 -1.916 -1.336
H -2.179 -1.749 -1.460
H -1.470 -2.529 -0.039
H -2.405 0.776 1.139
H -3.240 -0.505 0.408

22
product, -15.1 kcal/mol relative to the reactant
C 3.088 0.656 -1.373
C 2.049 0.668 -0.532
S 2.227 0.856 1.209
C 0.503 0.611 1.522
C -0.022 0.901 2.723
C -0.154 0.117 0.305
C 0.616 0.518 -0.884
C 0.142 0.821 -2.103
C -1.209 -0.741 0.307
C -1.784 -1.352 -0.934
N -1.863 -1.116 1.466
H 4.103 0.775 -1.022
H 2.930 0.519 -2.433
H -1.087 0.852 2.898
H 0.599 1.278 3.521
H 0.809 1.152 -2.885
H -0.911 0.778 -2.328
H -1.042 -1.405 -1.724
H -2.634 -0.775 -1.298
H -2.140 -2.361 -0.717
H -1.344 -0.982 2.321
H -2.325 -2.007 1.413

Bond lengths, start to saddle to product (Å; atoms in order): C8–C9 1.60, 2.26, 3.17